Easiest reactions found, calculated (gas phase, no zero-point energy; closed-shell steps only; machine-learned potential, ±3 kJ/mol)

**CC#CCN(C)NC1CC1**
* [CH2-][NH+](CC#CC)NC1CC1, Ea = 342 kJ/mol, ΔE 237 kJ/mol
* C/C=C1\CN(C)N1C1CC1, Ea = 397 kJ/mol, ΔE -37 kJ/mol